Easiest reactions found, calculated (gas phase, no zero-point energy; products in contact; closed-shell steps only; from a machine-learned potential, ±2 kcal/mol)

reaction, barrier, reaction energy (kcal/mol)
CSCC(F)OO>>C=[S+]CC(O)F.[OH-]  50.1  31.8